Computed reactions and their energies (gas phase, electronic energies; reactants and products apart; closed-shell steps only; ±0.6 kcal/mol)

reactant: C=C(N=N)C(C)(O)CC
product: C=CN=N.CCC(C)=O
reaction energy: 10 kcal/mol

reactant: C=C(N=N)C(C)(O)CC
product: C.C=C(N=N)C(=O)CC
reaction energy: 11 kcal/mol

reactant: C=C(N=N)C(C)(O)CC
product: C[C@@]1(O)CCC[C@@H]1N=N
reaction energy: -16 kcal/mol

reactant: CC1=[NH+]C1(CO)[BH-]1CC(=O)C1=O
product: CC1=NC1(CO)[BH-]1CC1(O)C#[O+]
reaction energy: -14 kcal/mol

reactant: C/C=C/CCCNN
product: CC1CCCCNN1
reaction energy: -14 kcal/mol

reactant: C=C=C(NN)C(C)(F)S
product: C=C[C@@]1(NN)S[C@]1(C)F
reaction energy: -17 kcal/mol

reactant: C=C=C(NN)C(C)(F)S
product: C=C=C(NN)C(C)=S.F
reaction energy: 5 kcal/mol

reactant: C=C=C(NN)C(C)(F)S
product: C=C=C(NN)C(=C)S.F
reaction energy: 13 kcal/mol

reactant: C=C=C(NN)C(C)(F)S
product: C=C/C(=N/N)C(C)(F)S
reaction energy: -21 kcal/mol

reactant: C=C=C(NN)C(C)(F)S
product: C=C(F)S.CC#CNN
reaction energy: 33 kcal/mol

reactant: CC1C=CC=N1.N=C1CSC1
product: C[C@@H]1C=C[C@H](NC2=CSC2)N1
reaction energy: -4 kcal/mol

reactant: CC1C=CC=N1.N=C1CSC1
product: C[C@@H]1C[C@@H](NC2=CSC2)C=N1
reaction energy: -9 kcal/mol

reactant: CC1C=CC=N1.N=C1CSC1
product: CC1C=CC=N1.CSCC#N
reaction energy: -13 kcal/mol

reactant: CC(=O)[C@@H]1CN[C@@H]1C
product: C/C=N/C/C=C(/C)O
reaction energy: -4 kcal/mol

reactant: CC(=O)[C@@H]1CN[C@@H]1C
product: C=NC(C)/C=C(/C)O
reaction energy: -1 kcal/mol

reactant: CC(=O)[C@@H]1CN[C@@H]1C
product: C=CNC/C=C(/C)O
reaction energy: 2 kcal/mol

reactant: CC(=O)[C@@H]1CN[C@@H]1C
product: C=C(O)[C@@H]1CN[C@@H]1C
reaction energy: 8 kcal/mol

reactant: CC(=O)[C@@H]1CN[C@@H]1C
product: C.CC(=O)C1C=NC1
reaction energy: 19 kcal/mol

reactant: O=C1CO[C@@H](F)C[C@H]1O
product: O[C@]12CO[C@@H](F)C[C@H]1O2
reaction energy: 19 kcal/mol

reactant: O=C1CO[C@@H](F)C[C@H]1O
product: C=C(O)C(O)CC(=O)F
reaction energy: -2 kcal/mol

reactant: O=C1CO[C@@H](F)C[C@H]1O
product: CC(F)OCC(=O)C=O
reaction energy: 15 kcal/mol

reactant: CB1CC(=O)C1.C[Si@@H]1C[C@@H]1O
product: C=C1CB(C)[C@@H](O)C[Si@@H](C)O1
reaction energy: -81 kcal/mol

reactant: CB1CC(=O)C1.C[Si@@H]1C[C@@H]1O
product: CB(CC(C)=O)[C@]1(O)C[Si@H]1C
reaction energy: -44 kcal/mol